Computed reactions, easiest found (electronic energies, gas phase; products apart; closed-shell steps only)

reactant: NO[C@@H]1C(=O)C[C@@H]1F
product: N=O.OC1=CC(F)C1
barrier: 213 ± 2 kJ/mol
reaction energy: 138 ± 2 kJ/mol

reactant: NO[C@@H]1C(=O)C[C@@H]1F
product: N.O=C1CC(F)C1=O
barrier: 220 ± 2 kJ/mol
reaction energy: -120 ± 2 kJ/mol

reactant: NO[C@@H]1C(=O)C[C@@H]1F
product: F.NOC1C=CC1=O
barrier: 247 ± 2 kJ/mol
reaction energy: 51 ± 2 kJ/mol

reactant: NO[C@@H]1C(=O)C[C@@H]1F
product: C[C@H](F)[C@@H]1ONC1=O
barrier: 290 ± 2 kJ/mol
reaction energy: -63 ± 2 kJ/mol


reactant: C=C(Cl)C(C)(F)C#N
product: C=C(Cl)C(=C)C#N.F
barrier: 261 ± 2 kJ/mol
reaction energy: 25 ± 2 kJ/mol

reactant: C=C(Cl)C(C)(F)C#N
product: C=C(Cl)C1(C)N=C1F
barrier: 298 ± 2 kJ/mol
reaction energy: 151 ± 2 kJ/mol

reactant: C=C(Cl)C(C)(F)C#N
product: C#CC(C)(F)C#N.Cl
barrier: 337 ± 2 kJ/mol
reaction energy: 143 ± 2 kJ/mol

reactant: C=C(Cl)C(C)(F)C#N
product: C#CCl.CC(F)=C=N
barrier: 386 ± 2 kJ/mol
reaction energy: 315 ± 2 kJ/mol

reactant: C=C(Cl)C(C)(F)C#N
product: CC1(F)C(=N)C=C1Cl
barrier: 417 ± 2 kJ/mol
reaction energy: 59 ± 2 kJ/mol

reactant: C=C(Cl)C(C)(F)C#N
product: C=C(Cl)C1(F)CC1=N
barrier: 479 ± 2 kJ/mol
reaction energy: 161 ± 2 kJ/mol


reactant: COCNC(C)CN
product: C=NC(C)CN.CO
barrier: 232 ± 2 kJ/mol
reaction energy: 57 ± 2 kJ/mol

reactant: COCNC(C)CN
product: C=O.CNC(C)CN
barrier: 279 ± 2 kJ/mol
reaction energy: 53 ± 2 kJ/mol

reactant: COCNC(C)CN
product: COCN[C-](C)C[NH3+]
barrier: 295 ± 2 kJ/mol
reaction energy: 262 ± 2 kJ/mol

reactant: COCNC(C)CN
product: C/C=C\N.COCN
barrier: 329 ± 3 kJ/mol
reaction energy: 55 ± 2 kJ/mol

reactant: COCNC(C)CN
product: C=N.COC(C)CN
barrier: 379 ± 2 kJ/mol
reaction energy: 79 ± 2 kJ/mol


reactant: N/C=C1\CCOCP1
product: C=P/C(=C/N)CCO
barrier: 246 ± 2 kJ/mol
reaction energy: 20 ± 2 kJ/mol

reactant: N/C=C1\CCOCP1
product: N=CC1CCOCP1
barrier: 290 ± 2 kJ/mol
reaction energy: 12 ± 2 kJ/mol

reactant: N/C=C1\CCOCP1
product: N=CC1=PCOCC1.[H][H]
barrier: 345 ± 2 kJ/mol
reaction energy: 154 ± 2 kJ/mol

reactant: N/C=C1\CCOCP1
product: C=C(C=N)PCOC
barrier: 353 ± 3 kJ/mol
reaction energy: 97 ± 2 kJ/mol


reactant: CC(N)CS/C(=C/O)C(C)C
product: CC(C)[C@@H]1SC[C@H](C)N[C@H]1O
barrier: 304 ± 3 kJ/mol
reaction energy: -77 ± 3 kJ/mol

reactant: CC(N)CS/C(=C/O)C(C)C
product: CC=N.CS/C(=C/O)C(C)C
barrier: 427 ± 3 kJ/mol
reaction energy: 77 ± 3 kJ/mol


reactant: CC(=S)/C(S)=C(\Cl)C(C)(C)F
product: CC(C)(F)[C@@]1(Cl)C(=S)[C@@]1(C)S
barrier: 150 ± 3 kJ/mol
reaction energy: 81 ± 3 kJ/mol

reactant: CC(=S)/C(S)=C(\Cl)C(C)(C)F
product: CC(=S)C(=S)C(Cl)C(C)(C)F
barrier: 213 ± 3 kJ/mol
reaction energy: -11 ± 3 kJ/mol

reactant: CC(=S)/C(S)=C(\Cl)C(C)(C)F
product: CC(C)(F)C(Cl)/C(S)=C1\CS1
barrier: 242 ± 9 kJ/mol
reaction energy: 25 ± 3 kJ/mol

reactant: CC(=S)/C(S)=C(\Cl)C(C)(C)F
product: C.CC(=S)C(=S)/C(Cl)=C(\C)F
barrier: 281 ± 3 kJ/mol
reaction energy: 81 ± 3 kJ/mol

reactant: CC(=S)/C(S)=C(\Cl)C(C)(C)F
product: CC(C)=C(Cl)C1(S)[C-](C)[S+]1F
barrier: 283 ± 3 kJ/mol
reaction energy: 172 ± 3 kJ/mol

reactant: CC(=S)/C(S)=C(\Cl)C(C)(C)F
product: CC1SS/C1=C(/Cl)C(C)(C)F
barrier: 305 ± 9 kJ/mol
reaction energy: -31 ± 3 kJ/mol